Isomers by computed energy, kJ/mol (electronic energies, gas phase; best shapes found; ±1.8 kJ/mol)

isomer,energy
O=C(S)CCF,0
OC(C=S)CF,76
FC[C@@H]1O[C@@H]1S,142